Computed reactions, easiest found (gas phase, no zero-point energy; products apart; closed-shell steps only)

C=CCCN=C=O
  C=CCC(=O)N=C   ΔE +15.9 ± 0.5 kcal/mol, activation energy 40.8 ± 0.5 kcal/mol  ([3,3] sigmatropic shift)
  O=C1C2CCN1C2   ΔE +23.8 ± 0.5 kcal/mol, activation energy 58.3 ± 0.5 kcal/mol
  C=CC=C.N#CO   ΔE +39.2 ± 0.5 kcal/mol, activation energy 63.1 ± 0.5 kcal/mol  (loss of butadiene)
  O=C1CCCC=N1   ΔE -6.8 ± 0.5 kcal/mol, activation energy 63.5 ± 0.6 kcal/mol
  C=CC=C.N=C=O   ΔE +14.5 ± 0.5 kcal/mol, activation energy 72.9 ± 0.5 kcal/mol  (loss of isocyanic acid)
  O=C1CC=CCN1   ΔE -14.2 ± 0.5 kcal/mol, activation energy 73.8 ± 0.5 kcal/mol
  C=C=C.C=NC=O   ΔE +56.5 ± 0.5 kcal/mol, activation energy 84.5 ± 0.6 kcal/mol

CN(C)CN=C=O
  CN(C)COC#N   ΔE +23.3 ± 0.5 kcal/mol, activation energy 32.8 ± 0.5 kcal/mol  ([1,3] shift of a group)
  C=NC(=O)N(C)C   ΔE +0.3 ± 0.5 kcal/mol, activation energy 46.1 ± 0.5 kcal/mol  ([1,3] shift of a group)
  CN(C)/C=N/C=O   ΔE +0.1 ± 0.5 kcal/mol, activation energy 58.1 ± 0.5 kcal/mol  ([1,3] hydrogen shift)
  C=NC.C=NC=O   ΔE +38.7 ± 0.5 kcal/mol, activation energy 59.4 ± 0.5 kcal/mol
  CN1CN=C(O)C1   ΔE +2.1 ± 0.5 kcal/mol, activation energy 82.8 ± 0.5 kcal/mol
  CN1CNC(=O)C1   ΔE -8.1 ± 0.5 kcal/mol, activation energy 90.3 ± 0.5 kcal/mol
  CCN(C)N=C=O   ΔE +23.0 ± 0.5 kcal/mol, activation energy 101.1 ± 0.5 kcal/mol
  CN(C)C1N=C1O   ΔE +41.1 ± 0.5 kcal/mol, activation energy 102.9 ± 0.5 kcal/mol

O=C=NC[N+](=O)[O-]
  C=NC(=O)ON=O   ΔE +9.6 ± 0.5 kcal/mol, activation energy 36.2 ± 0.5 kcal/mol  ([2,3] sigmatropic shift)
  O=C=NCON=O   ΔE -0.2 ± 0.5 kcal/mol, activation energy 61.7 ± 0.5 kcal/mol  ([1,2] shift of a group)
  O=C=N/C=[N+](\[O-])O   ΔE +9.2 ± 0.5 kcal/mol, activation energy 64.8 ± 0.5 kcal/mol  ([1,3] hydrogen shift)
  O=c1[nH]c[n+]([O-])o1   ΔE +1.8 ± 0.5 kcal/mol, activation energy 69.2 ± 0.6 kcal/mol
  O=[NH+]/C=N\C(=O)[O-]   ΔE +24.6 ± 0.5 kcal/mol, activation energy 72.1 ± 0.5 kcal/mol

N#CCN=C=O
  [C-]#[N+]CN=C=O   ΔE +20.8 ± 0.4 kcal/mol, activation energy 58.5 ± 0.4 kcal/mol  ([1,2] shift of a group)
  O=C=NC1C=N1   ΔE +36.5 ± 0.4 kcal/mol, activation energy 80.0 ± 0.4 kcal/mol
  N#CC1NC1=O   ΔE +34.4 ± 0.4 kcal/mol, activation energy 84.3 ± 0.4 kcal/mol
  N#C/C=N/C=O   ΔE +20.0 ± 0.4 kcal/mol, activation energy 89.2 ± 0.5 kcal/mol  ([1,3] hydrogen shift)
  N#COC1=NC1   ΔE +67.9 ± 0.4 kcal/mol, activation energy 92.4 ± 0.5 kcal/mol
  N#CCOC#N   ΔE +29.5 ± 0.4 kcal/mol, activation energy 95.3 ± 0.4 kcal/mol  ([1,3] shift of a group)
  N#CC1N=C1O   ΔE +40.2 ± 0.4 kcal/mol, activation energy 99.8 ± 0.5 kcal/mol
  O=C1N=C=CN1   ΔE +63.5 ± 2.0 kcal/mol, activation energy 121.8 ± 2.0 kcal/mol